Isomers by computed energy, kcal/mol (electronic energies, gas phase; best shapes found; ±0.6 kcal/mol)

| isomer | energy |
|---|---|
| CC(=O)/C(Br)=C(\C)N | 0 |
| CC(=N)/C(Br)=C(/C)O | 4 |
| C=C(O)C(Br)C(C)=N | 13 |
| C=C(N)/C(Br)=C(/C)O | 16 |
| C=C(O)/C(Br)=C(\C)N | 16 |
| CC(=O)[C@]1(Br)C[C@H]1N | 18 |

| isomer | energy |
|---|---|
| C=C1CC(C)=C(CS)C1 | 0 |
| C=C1CC12CSC2(C)C | 33 |
| C=C(C)C1(CS)CC1=C | 36 |

| isomer | energy |
|---|---|
| [N-]=[N+]=NC(=O)CCCCC(N)=O | 0 |
| [N-]=[N+]=NC(=O)CCCCC(=N)O | 12 |
| [N-]=[N+]=NC1(O)CCCC=C(N)O1 | 30 |

| isomer | energy |
|---|---|
| C[C+]1CCC(CCl)C1 | 0 |
| CC1CC[C+](CCl)C1 | 10 |
| C[C@H]1CC[C@H]2C[Cl+][C@H]21 | 13 |
| C[C@H]1CC[C@H]([CH+]Cl)C1 | 18 |
| C[C@H]1C[CH+][C@@H](CCl)C1 | 18 |
| C[C@H]1C[CH+][C@H](CCl)C1 | 21 |

| isomer | energy |
|---|---|
| C=N[C@H](CC)[C@H](CN)[SiH2]S | 0 |
| CC[C@H]1N(C)[SiH2][C@]1(S)CN | 6 |
| CC[C@H]1NCNC[C@]1([SiH3])S | 12 |
| C=N[C@H](CC)[C@@]([SiH3])(S)CN | 24 |
| CC[C@H]1N(C)S[C@@]1([SiH3])CN | 34 |

| isomer | energy |
|---|---|
| C[C+]1CCC(F)C1 | 0 |
| CC1CC[C+](F)C1 | 3 |
| C[C+]1CCCC1F | 7 |
| CC1(F)C[CH+]CC1 | 11 |
| C[C@H]1C[CH+][C@@H](F)C1 | 28 |

| isomer | energy |
|---|---|
| [N-]=[N+]=NC(=O)CCCCC(F)(F)F | 0 |
| FC(F)(F)CCCCc1nnno1 | 14 |
| O=C=N/N=N\CCCCC(F)(F)F | 18 |

| isomer | energy |
|---|---|
| C=C=C1CC(C)=N[SiH]1C | 0 |
| C=C=C1CC(=C)N[SiH]1C | 2 |
| C=CC1=[Si](C)NC(=C)C1 | 14 |

| isomer | energy |
|---|---|
| NC(=O)C/N=C/CO | 0 |
| N=C(O)C/N=C/CO | 12 |
| N[C@H]1C=N[C@@H](CO)O1 | 13 |
| NC(=O)CNC1CO1 | 15 |
| N/C(O)=C\N=C\CO | 18 |

| isomer | energy |
|---|---|
| O=[N+]([O-])OCCCCBr | 0 |
| ON1OCCC(CBr)O1 | 8 |
| [O-][N+]1(Br)OCCCCO1 | 38 |